[1,4] hydrogen shift, calculated barrier and reaction energy (gas phase, electronic energies; closed-shell steps only; from a machine-learned potential)

(barrier, reaction energy; kcal/mol)
- CS(=O)(=O)CC(=N)C(N)=O → CS(=O)([O-])=CC(=N)C(=[NH2+])O: 41.9 ± 0.7, +29.8 ± 0.7
- C=CCB(C)C=O → C=C/C=[B-](/C)C=[OH+]: 41.1 ± 0.6, +15.6 ± 0.5
- C1=C2CCCP2C1 → C1=P2=C(C1)CCC2: 67.2 ± 0.5, +52.3 ± 2.1
- C=C=C1C(C)=CN1C → C=C[C-]1C(=C)C=[N+]1C: 75.3 ± 0.6, +13.6 ± 2.1
- C=CCC[O+]=C → [CH2+]/C=C/COC: 32.0 ± 0.2, +7.2 ± 0.3
- CC(=S)N1CN1 → C=C([S-])N1C[NH2+]1: 47.0 ± 0.5, +41.6 ± 0.4
- CC(=N)Cc1cccs1 → C=C([NH-])CC1C=CC=[S+]1: 71.6 ± 2.1, +63.0 ± 2.1
- C=C(OC)/C(=C/C)C(=S)CC → C=[O+][C-](C)/C(=C/C)C(=S)CC: 58.6 ± 0.8, +42.0 ± 0.8
- CC#CN(S)C(C)(F)CC → CC=C=[N+]([S-])C(C)(F)CC: 43.8 ± 0.7, +1.3 ± 0.7
- N=C(CS)c1ccc(N)cc1 → NC(C[S-])=C1C=CC(=[NH2+])C=C1: 13.9 ± 0.8, +13.3 ± 0.8